Loss of water, calculated barrier and reaction energy (gas phase, electronic energies; products apart; closed-shell steps only; ±0.5 kcal/mol)

(barrier, reaction energy; kcal/mol)
C/C=C(/O)CF>>CC=C=CF.O  87  +30
CC1=C(F)CCN1O>>CC1=NCC=C1F.O  42  -31
CC(=N)NCC(O)CCl>>CC(=N)NC/C=C/Cl.O  70  +20
CC[C@H](O)[C@@H](C)P>>C/C=C/C(C)P.O  69  +12
CN1CNC1(C)O>>CC1=NCN1C.O  45  +12
C[C@@]1(N)SCO[C@]1(C)O>>C=C1OCSC1(C)N.O  82  +22